[R]c1cccs1: computed barriers against R (gas phase, no zero-point energy; closed-shell steps only; lowest routes found; ±2 kJ/mol)

R = methoxymethyl: COCc1cccs1 → C=C=CC(=S)COC

barrier, kJ/mol
COCc1cccs1 → C=C=CC(=S)COC: 443
Cc1cccs1 → C=C=CC(C)=S: 447
Nc1cccs1 → C=C=CC(N)=S: 389
FC(F)(F)Oc1cccs1 → C=C=CC(=S)OC(F)(F)F: 414
O=Cc1cccs1 → C=C=CC(=S)C=O: 476
C=CCc1cccs1 → C=C=CC(=S)CC=C: 450
Fc1cccs1 → C=C=CC(F)=S: 404
c1csc(-c2ccncc2)c1 → C=C=CC(=S)c1ccncc1: 452
CC(=O)c1cccs1 → C=C=CC(=S)C(C)=O: 483
c1csc(-c2cccs2)c1 → C=C=CC(=S)c1cccs1: 440
C=Cc1cccs1 → C=C=CC(=S)C=C: 452
CC(=O)Oc1cccs1 → C=C=CC(=S)OC(C)=O: 428
COC(=O)c1cccs1 → C=C=CC(=S)C(=O)OC: 467